[R]NC(=S)NCCl ([1,3] hydrogen shift): computed barriers against R (gas phase, no zero-point energy; lowest routes found; from a machine-learned potential, ±0.5 kcal/mol)

R = chloro: S=C(NCl)NCCl → S/C(=N/Cl)NCCl

barrier, reaction energy (kcal/mol)
bromo: 28.9, 6.2
chloro: 31.0, 8.2
2-thienyl: 35.8, 12.6
carboxy: 36.4, 15.3
H: 37.4, 10.4